Calculated start, saddle point and product (gas phase, no zero-point energy; ±0.7 kcal/mol)

C[C@@H](N)N[C@@H]1NP(F)C1=O → CC(N)/N=C/C(=O)P(N)F

Start (Å)
C -1.3 1.9 1.2
C -1.1 0.6 0.5
N -2.1 0.3 -0.4
N 0.3 0.6 -0.1
C 0.8 -0.6 -0.6
N 1.2 -1.6 0.4
P 2.7 -2.2 -0.2
F 2.3 -3.2 -1.4
C 2.2 -0.6 -1.2
O 2.7 0.2 -1.9
H -1.3 2.7 0.4
H -0.5 2.1 1.9
H -2.3 1.9 1.7
H -1.1 -0.2 1.3
H -2.0 1.0 -1.2
H -2.1 -0.6 -0.8
H 0.9 1.0 0.5
H 0.1 -1.0 -1.3
H 0.6 -2.1 1.0

Saddle point (Å), 35.4 kcal/mol above the start
C -1.5 2.1 0.7
C -1.2 0.6 0.4
N -2.0 0.1 -0.6
N 0.3 0.5 0.1
C 0.8 -0.3 -0.8
N 1.5 -1.9 1.0
P 2.6 -2.2 -0.1
F 1.7 -2.9 -1.4
C 2.3 -0.5 -0.8
O 3.1 0.4 -1.1
H -1.4 2.7 -0.3
H -0.8 2.5 1.4
H -2.5 2.2 1.0
H -1.3 0.0 1.3
H -2.0 0.6 -1.5
H -2.0 -0.9 -0.7
H 0.9 0.9 0.7
H 0.1 -0.8 -1.5
H 1.6 -2.6 1.8

Product (Å), -7.1 kcal/mol from the start
C -1.6 1.5 0.8
C -1.5 0.2 -0.1
N -2.1 0.4 -1.3
N -0.1 -0.2 0.0
C 0.6 -0.3 -1.0
N 2.3 -0.7 1.7
P 2.8 -1.6 0.5
F 1.7 -2.8 0.3
C 2.0 -0.6 -1.0
O 2.8 -0.3 -1.9
H -1.1 2.3 0.3
H -1.2 1.4 1.8
H -2.7 1.8 0.8
H -2.1 -0.5 0.4
H -1.7 1.2 -1.9
H -2.1 -0.4 -1.9
H 1.3 -0.3 1.7
H 0.2 -0.0 -2.0
H 2.7 -0.8 2.6

Bond lengths, start to saddle to product (Å; atoms in order): N4–H17 1.01, 1.02, 2.18; C5–N6 1.49, 2.58, 3.21; N6–H17 2.70, 2.94, 1.01